Easiest reactions found, calculated (gas phase, electronic energies; reactants and products apart; closed-shell steps only; from a machine-learned potential)

Start: CC1CN=CCSC1
1. C=CNCC(C)C=S; reaction energy 16.6 ± 0.6 kcal/mol; activation energy 52.2 ± 0.6 kcal/mol
2. C=NCCS/C=C/C; reaction energy 19.6 ± 0.6 kcal/mol; activation energy 61.0 ± 0.6 kcal/mol
3. C=CN1CC(C)CS1; reaction energy 13.0 ± 0.6 kcal/mol; activation energy 62.8 ± 2.2 kcal/mol
4. C=C/N=C\C(C)CS; reaction energy 14.9 ± 0.6 kcal/mol; activation energy 66.7 ± 0.6 kcal/mol
5. C=C=NCC(C)CS; reaction energy 20.1 ± 0.6 kcal/mol; activation energy 76.4 ± 2.1 kcal/mol
6. C=C(C)C/N=C\CS; reaction energy 16.9 ± 0.6 kcal/mol; activation energy 77.3 ± 2.1 kcal/mol
7. CCC1CN=CCS1; reaction energy -2.6 ± 0.6 kcal/mol; activation energy 101.2 ± 0.6 kcal/mol

Start: C=N/C(F)=N\COC
1. C/N=C(F)\N=C/OC; reaction energy -10.8 ± 0.6 kcal/mol; activation energy 26.1 ± 0.6 kcal/mol
2. C/N=C(F)\N=C\OC; reaction energy -16.6 ± 0.6 kcal/mol; activation energy 26.5 ± 0.6 kcal/mol
3. FC1=NCCOCN1; reaction energy -23.5 ± 0.6 kcal/mol; activation energy 67.4 ± 0.6 kcal/mol
4. FC1=NCOCCN1; reaction energy -24.4 ± 0.6 kcal/mol; activation energy 81.4 ± 0.6 kcal/mol
5. C=N/C(F)=N\C.C=O; reaction energy 12.1 ± 0.6 kcal/mol; activation energy 83.6 ± 0.6 kcal/mol

Start: C=N[C@@H](O)O[C@@H](C)Br
1. CC=O.O/C=N/CBr; reaction energy 6.1 ± 0.6 kcal/mol; activation energy 28.0 ± 0.6 kcal/mol
2. Br.C=COC(O)N=C; reaction energy 26.2 ± 0.6 kcal/mol; activation energy 32.8 ± 0.6 kcal/mol
3. C/N=C/O.CC(=O)Br; reaction energy -5.0 ± 0.6 kcal/mol; activation energy 38.5 ± 0.6 kcal/mol
4. C/N=C\O.CC(=O)Br; reaction energy -1.5 ± 0.6 kcal/mol; activation energy 41.9 ± 0.6 kcal/mol
5. C=N.CC(Br)OC=O; reaction energy 6.0 ± 0.6 kcal/mol; activation energy 42.6 ± 0.6 kcal/mol
6. C=NC=O.CC(O)Br; reaction energy 11.4 ± 0.6 kcal/mol; activation energy 46.8 ± 0.6 kcal/mol

Start: CCC[C@@H](C)[C@@H](C)C(C)=O
1. C=C(O)[C@H](C)[C@H](C)CCC; reaction energy 11.7 ± 0.4 kcal/mol; activation energy 67.9 ± 0.4 kcal/mol
2. C=C=O.CCCC(C)CC; reaction energy 28.2 ± 0.4 kcal/mol; activation energy 92.3 ± 0.4 kcal/mol

Start: C=C(O)[C-]1C2O[S+]12.S=C1C=NC1
1. OC1=C2SO[C@@H]2S[C@]2(C=NC2)C1; reaction energy -33.5 ± 0.8 kcal/mol; activation energy 7.6 ± 0.9 kcal/mol
2. [O-]/C(CC1NCC1=S)=C1/C2O[S+]12; reaction energy -34.8 ± 0.8 kcal/mol; activation energy 9.6 ± 0.8 kcal/mol

Start: CS[C@@]1(C)CO[C@H](Cl)O1
1. C=C1COC(Cl)O1.CS; reaction energy 25.0 ± 0.6 kcal/mol; activation energy 67.6 ± 0.7 kcal/mol
2. C=C1COC(SC)O1.Cl; reaction energy 22.3 ± 0.6 kcal/mol; activation energy 69.2 ± 0.7 kcal/mol
3. C[C@@]1(O)CO[C@H](Cl)CS1; reaction energy -3.0 ± 0.6 kcal/mol; activation energy 95.7 ± 0.7 kcal/mol
4. CSC(C)(C=O)OCCl; reaction energy 10.7 ± 0.6 kcal/mol; activation energy 98.2 ± 2.1 kcal/mol